Lowest calculated barriers found (gas phase, no zero-point energy; ±3 kJ/mol)

From [BH3-][N+]#C/C=C/c1ccco1
1. BN=C/C=C/c1ccco1; barrier 90 kJ/mol, ΔE = -87 kJ/mol
2. BN=C=CCc1ccco1; barrier 204 kJ/mol, ΔE = -35 kJ/mol
3. [BH2-]1N/C1=C\C=C1\C=CC=[O+]1; barrier 207 kJ/mol, ΔE = +46 kJ/mol